[1,3] shift of a group, calculated (gas phase, electronic energies; closed-shell steps only)

barrier, reaction energy in kcal/mol
C[C@H]1N=C=C2N=CC[C@H]21>>C[C@@H]1[C@@H]2CC=N[C@@]21C#N  14.1 ± 2.1  -60.1 ± 2.1
COCC1(N=O)CC1>>COCC1=NOCC1  33.4 ± 2.1  -29.1 ± 0.6
C=NC1SCOC(=N)S1>>C=[N+]1C(=N)OCSC1[S-]  39.8 ± 0.7  27.1 ± 0.7
CC(C)N(S)C(N)=S>>CC(C)/N=C(\N)SS  43.2 ± 0.6  0.2 ± 0.6
CN(O)C#CCN1CO1>>CN=C=C(O)CN1CO1  48.6 ± 2.1  -45.5 ± 0.6
CC(=N)NC=O>>CC(=N)OC=N  57.0 ± 0.5  15.9 ± 0.4
ClC1=C=CCCS1>>ClC1C#CSCC1  63.3 ± 0.5  12.9 ± 0.5
CC1CC=NP1>>C[C@H]1C[C@@H]1N=P  65.4 ± 2.0  30.9 ± 0.4
C=C=C(Br)SC>>C=C(C)C(=S)Br  71.9 ± 0.4  -22.7 ± 0.4
C=CC/C(=C/C)OCC>>C=CCC(=O)C(C)CC  76.7 ± 2.0  -20.3 ± 0.4